Computed reactions, easiest found (gas phase, electronic energies; reactants and products apart; closed-shell steps only; from a machine-learned potential, ±0.6 kcal/mol)

Start: C=NO[C@]1(Br)OCC[C@@H]1Br
1. Br.C=NOC1=C(Br)CCO1; barrier 27.7 kcal/mol, energy change 26.3 kcal/mol  (loss of hydrogen bromide)
2. N=CBr.O=C1OCCC1Br; barrier 39.2 kcal/mol, energy change -35.5 kcal/mol
3. C=C[C@H](Br)[C@](O)(Br)ON=C; barrier 86.4 kcal/mol, energy change 7.7 kcal/mol
4. C=NO/C(Br)=C(/Br)CCO; barrier 90.2 kcal/mol, energy change 21.5 kcal/mol

---

Start: CC1=C[C@](C)(N)C[C@H]1S
1. CC1=CC(C)=C(S)C1.N; barrier 51.0 kcal/mol, energy change 9.8 kcal/mol  (loss of ammonia)
2. C[C@@]1(N)C[C@H]2S[C@@]2(C)C1; barrier 52.8 kcal/mol, energy change -2.4 kcal/mol
3. CC1=CC(S)C(C)=C1.N; barrier 67.6 kcal/mol, energy change 11.5 kcal/mol  (loss of ammonia)
4. C=C1C=C(C)C(S)C1.N; barrier 74.7 kcal/mol, energy change 12.1 kcal/mol  (loss of ammonia)
5. C=C1C=C(C)CC1S.N; barrier 77.3 kcal/mol, energy change 13.1 kcal/mol  (loss of ammonia)
6. C[C@H]1[C@@H]2N[C@]2(C)C[C@H]1S; barrier 79.1 kcal/mol, energy change 15.6 kcal/mol
7. CC(=N)/C=C(/C)C(C)S; barrier 97.3 kcal/mol, energy change 8.8 kcal/mol

---

Start: C[C@H]1N=N[C@@H]1C.O=C(O)C[SiH3]
1. C[C@H]1NN(OC(=O)C[SiH3])[C@@H]1C; barrier 26.1 kcal/mol, energy change 20.8 kcal/mol  (addition)
2. CC1=NN(O[C@@H](O)C[SiH3])[C@@H]1C; barrier 72.0 kcal/mol, energy change 34.5 kcal/mol  (addition)

---

Start: COC(=O)/C=C/CCl.O
1. CO/C(O)=C/C(O)CCl; barrier 34.1 kcal/mol, energy change 10.1 kcal/mol  (addition)
2. COC(O)(O)/C=C/CCl; barrier 45.7 kcal/mol, energy change 6.6 kcal/mol  (addition)
3. COC(=O)CC(O)CCl; barrier 48.0 kcal/mol, energy change -16.3 kcal/mol  (addition)
4. COC(=O)C(O)CCCl; barrier 61.0 kcal/mol, energy change -14.4 kcal/mol  (addition)

---

Start: C1=CCC=C1.COC(=O)/C=C\N
1. COC(=O)CC(N)C1C=CC=C1; barrier 32.5 kcal/mol, energy change -11.5 kcal/mol  (addition)
2. COC(=O)[C@H](C=N)[C@@H]1C=CCC1; barrier 40.6 kcal/mol, energy change -9.4 kcal/mol  (addition)
3. CO/C(O)=C/C(N)C1=CCC=C1; barrier 58.6 kcal/mol, energy change 9.2 kcal/mol  (addition)

---

Start: CB(/C=N\N)C(C)(C)NN
1. CB(CN=N)C(C)(C)NN; barrier 51.1 kcal/mol, energy change 7.4 kcal/mol  ([1,3] hydrogen shift)

---

Start: C=CC(=O)OC.F
1. CO/C(O)=C/CF; barrier 29.3 kcal/mol, energy change 12.3 kcal/mol  (addition)
2. C=CC(O)(F)OC; barrier 32.7 kcal/mol, energy change 5.5 kcal/mol  (addition)
3. C=CC(=O)F.CO; barrier 41.1 kcal/mol, energy change 10.5 kcal/mol
4. COC(=O)CCF; barrier 47.4 kcal/mol, energy change -12.0 kcal/mol  (addition)
5. COC(=O)C(C)F; barrier 52.1 kcal/mol, energy change -11.3 kcal/mol  (addition)
6. CO[C@]1(O)C[C@H]1F; barrier 74.8 kcal/mol, energy change 28.8 kcal/mol

---

Start: C/C=N\COCCC
1. C=NCC.CCC=O; barrier 47.0 kcal/mol, energy change 6.5 kcal/mol
2. C=CN=C.CCCO; barrier 52.4 kcal/mol, energy change 17.6 kcal/mol